Lowest calculated barriers found (gas phase, electronic energies; relative to separate molecules)

# C=CCN=C.C[SiH]1SC1=S
- C=NC[C@@H]1CC(=S)[Si@@H](C)S1: activation energy 21.4 ± 0.7 kcal/mol; energy change -46.0 ± 0.7 kcal/mol
- C=N/C=C\CS[C@@H]1S[Si@H]1C: activation energy 22.1 ± 0.7 kcal/mol; energy change -24.6 ± 0.7 kcal/mol
- C=NCCC[Si]1(C)SC1=S: activation energy 22.2 ± 0.7 kcal/mol; energy change -36.9 ± 0.7 kcal/mol
- C=C/C=N\C[C@@]1(S)S[Si@H]1C: activation energy 25.1 ± 0.7 kcal/mol; energy change -25.6 ± 0.7 kcal/mol
- C=NC[C@@H]1CC(=S)S[Si@H]1C: activation energy 32.2 ± 0.8 kcal/mol; energy change -53.2 ± 0.7 kcal/mol
- C=NCC(C)SC1=[Si](C)S1: activation energy 45.2 ± 2.1 kcal/mol; energy change -5.8 ± 0.7 kcal/mol